Isomers by computed energy, kcal/mol (gas phase, electronic energies; best shapes found; ±0.6 kcal/mol)

isomer,energy
CC/C(CS)=C(\O)C=O,0
CC/C(=C/S)C(=O)CO,1
CC/C(C=S)=C(/O)CO,4
CCC1(CS)OCC1=O,13